Easiest reactions found, calculated (gas phase, electronic energies; products apart; closed-shell steps only; ±0.6 kcal/mol)

Reactant: COC/C(C)=C(\O)CS
Product: C=C(C)C(=O)CS.CO
Barrier: 32.3 kcal/mol
Reaction energy: +5.9 kcal/mol

Reactant: COC/C(C)=C(\O)CS
Product: C=C(O)C(=C)COC.S
Barrier: 55.8 kcal/mol
Reaction energy: +20.6 kcal/mol

Reactant: COC/C(C)=C(\O)CS
Product: CO/C=C(/C)C(=O)CS.[H][H]
Barrier: 60.4 kcal/mol
Reaction energy: +21.6 kcal/mol

Reactant: COC/C(C)=C(\O)CS
Product: COCC(C)C(=O)CS
Barrier: 63.2 kcal/mol
Reaction energy: -7.8 kcal/mol

Reactant: COC/C(C)=C(\O)CS
Product: C=C(O)/C(C)=C/OC.S
Barrier: 63.3 kcal/mol
Reaction energy: +15.1 kcal/mol

Reactant: COC/C(C)=C(\O)CS
Product: C=C(O)/C(C)=C\OC.S
Barrier: 71.5 kcal/mol
Reaction energy: +15.0 kcal/mol

Reactant: COC/C(C)=C(\O)CS
Product: COCC(C)=C=O.CS
Barrier: 94.4 kcal/mol
Reaction energy: +20.1 kcal/mol

* * *

Reactant: CCC(CC)=C(C)[SiH](C)ON
Product: CCC(CC)=C(C)[Si](C)(N)O
Barrier: 50.0 kcal/mol
Reaction energy: -73.5 kcal/mol

Reactant: CCC(CC)=C(C)[SiH](C)ON
Product: CCC(CC)=C(C)[SiH](N)OC
Barrier: 54.0 kcal/mol
Reaction energy: -48.8 kcal/mol

Reactant: CCC(CC)=C(C)[SiH](C)ON
Product: CCC1(CC)NO[Si@@H](C)[C@@H]1C
Barrier: 89.7 kcal/mol
Reaction energy: -9.2 kcal/mol

* * *

Reactant: C[C@@H]1C(=O)[C@@H](CBr)CC1(C)C
Product: Br.C=C1CC(C)(C)C(C)C1=O
Barrier: 56.0 kcal/mol
Reaction energy: +19.3 kcal/mol

Reactant: C[C@@H]1C(=O)[C@@H](CBr)CC1(C)C
Product: C=C(C)CC(CBr)/C(O)=C/C
Barrier: 70.0 kcal/mol
Reaction energy: +29.4 kcal/mol

* * *

Reactant: N[C@@]12CN[C@@H](O1)C2=O
Product: NC(=C=O)CNC=O
Barrier: 28.5 kcal/mol
Reaction energy: -15.6 kcal/mol

Reactant: N[C@@]12CN[C@@H](O1)C2=O
Product: NC1=CNC(O)C1=O
Barrier: 34.6 kcal/mol
Reaction energy: -26.2 kcal/mol

Reactant: N[C@@]12CN[C@@H](O1)C2=O
Product: NC1(O)CN=CC1=O
Barrier: 55.1 kcal/mol
Reaction energy: -25.4 kcal/mol

* * *

Reactant: C=C1CSC(C)(CC)N1C
Product: C=C(CSC(=C)CC)NC
Barrier: 76.0 kcal/mol
Reaction energy: +15.1 kcal/mol

Reactant: C=C1CSC(C)(CC)N1C
Product: CN1[C@@]2(C)CC[C@]1(C)SC2
Barrier: 82.1 kcal/mol
Reaction energy: -15.8 kcal/mol

Reactant: C=C1CSC(C)(CC)N1C
Product: CCC1=[N+](C)[C-](CC)CS1
Barrier: 90.1 kcal/mol
Reaction energy: +33.7 kcal/mol

Reactant: C=C1CSC(C)(CC)N1C
Product: CCC1(CC)SC[C]N1C
Barrier: 123.8 kcal/mol
Reaction energy: +25.6 kcal/mol

* * *

Reactant: C=C1CC=CSC1(N)O
Product: C=C(C/C=C\S)C(N)=O
Barrier: 27.1 kcal/mol
Reaction energy: -5.6 kcal/mol

Reactant: C=C1CC=CSC1(N)O
Product: C=C(CCC=S)C(=N)O
Barrier: 33.0 kcal/mol
Reaction energy: +5.6 kcal/mol

Reactant: C=C1CC=CSC1(N)O
Product: C=C1CC=CSC1=O.N
Barrier: 37.7 kcal/mol
Reaction energy: +3.0 kcal/mol

Reactant: C=C1CC=CSC1(N)O
Product: C=C(C/C=C\S)C(=N)O
Barrier: 39.2 kcal/mol
Reaction energy: +5.1 kcal/mol

Reactant: C=C1CC=CSC1(N)O
Product: NC(O)=C1CC(C=S)C1
Barrier: 50.4 kcal/mol
Reaction energy: +22.4 kcal/mol

Reactant: C=C1CC=CSC1(N)O
Product: C[C@@]12CC=CS[C@]1(O)N2
Barrier: 74.0 kcal/mol
Reaction energy: +10.5 kcal/mol

Reactant: C=C1CC=CSC1(N)O
Product: C=CC/C=C\SC(N)=O
Barrier: 83.2 kcal/mol
Reaction energy: -5.7 kcal/mol